Calculated reactions, lowest barriers found (gas phase, no zero-point energy; products apart; closed-shell steps only; machine-learned potential, ±0.6 kcal/mol)

Reactions of C/N=C(\CF)S(C)(=O)=O

| product | barrier (kcal/mol) | reaction energy (kcal/mol) |
|---|---|---|
| CN(C)C(CF)=S(=O)=O | 63.9 | 16.9 |
| C=S(=O)(O)/C(CF)=N/C | 64.7 | 42.5 |
| C=NC(=C)S(C)(=O)=O.F | 70.8 | 8.9 |
| CN/C(=C/F)S(C)(=O)=O | 94.5 | 3.3 |

Reactions of C/N=C(\C)CC(C)=O

| product | barrier (kcal/mol) | reaction energy (kcal/mol) |
|---|---|---|
| CN/C(C)=C/C(C)=O | 50.4 | -4.3 |
| C=C1CC(C)(O)N1C | 56.2 | 16.6 |
| C=C(C)O.C=C=NC | 67.8 | 42.2 |
| C=C(O)C/C(C)=N/C | 69.6 | 9.5 |
| C=N[C@]1(C)C[C@@]1(C)O | 70.1 | 23.7 |

Reactions of C/N=C(\CCC#N)c1cccs1

| product | barrier (kcal/mol) | reaction energy (kcal/mol) |
|---|---|---|
| C/N=C1\CC=C=N[C@H]2C=CS[C@H]12 | 73.9 | 52.5 |